Computed reactions, easiest found (electronic energies, gas phase; reactants and products apart; machine-learned potential)

reactant: C=C/C=C/CC.C=P
product: CCC1C=CCCP1
barrier: 33 ± 2 kJ/mol
reaction energy: -184 ± 2 kJ/mol

reactant: C=C/C=C/CC.C=P
product: CCC1C=CCPC1
barrier: 42 ± 2 kJ/mol
reaction energy: -187 ± 2 kJ/mol

reactant: C=C/C=C/CC.C=P
product: C=CC(/C=C\C)PC
barrier: 73 ± 2 kJ/mol
reaction energy: -105 ± 2 kJ/mol

reactant: C=C/C=C/CC.C=P
product: C=CC(/C=C\C)CP
barrier: 98 ± 2 kJ/mol
reaction energy: -83 ± 2 kJ/mol

reactant: C=C/C=C/CC.C=P
product: CCC=C=CCPC
barrier: 104 ± 2 kJ/mol
reaction energy: -66 ± 2 kJ/mol

reactant: C=C/C=C/CC.C=P
product: C=C=CC(CC)PC
barrier: 108 ± 2 kJ/mol
reaction energy: -58 ± 2 kJ/mol

reactant: C=C/C=C/CC.C=P
product: C=PC/C=C\CCC
barrier: 124 ± 9 kJ/mol
reaction energy: -99 ± 2 kJ/mol

reactant: CNOC1=C2CC21Br
product: C=N.O=C1[C@H]2C[C@@]12Br
barrier: 96 ± 3 kJ/mol
reaction energy: -210 ± 3 kJ/mol

reactant: CNOC1=C2CC21Br
product: CNBr.O=C1C2=C1C2
barrier: 240 ± 4 kJ/mol
reaction energy: 22 ± 2 kJ/mol

reactant: C=C/C=C\Br.O=CO
product: O[C@H]1OCC=C[C@H]1Br
barrier: 186 ± 2 kJ/mol
reaction energy: -45 ± 2 kJ/mol

reactant: C=C/C=C\Br.O=CO
product: C/C=C\C(Br)C(=O)O
barrier: 201 ± 2 kJ/mol
reaction energy: -103 ± 2 kJ/mol